[1,2] hydrogen shift, calculated barrier (gas phase, no zero-point energy; closed-shell steps only; machine-learned potential, ±0.5 kcal/mol)

(barrier; kcal/mol)
[NH2+]=C1C[SiH-][SiH2]CO1 → NC1C=[SiH][SiH2]CO1: 53.5
O=c1cc[nH]o1 → O=C1C[C]NO1: 67.7
C=C1NN=C1CC → C=C1N=[NH+][C-]1CC: 66.7
OC1=C(F)SC1 → [O-]C1C[S+]=C1F: 64.4
C/N=C(/F)C#N → C=[NH+][C-](F)C#N: 74.1
CN1CC1(C)C(C)(C)F → C[NH+]1[CH-]C1(C)C(C)(C)F: 66.8
CCC1=C(Cl)CO1 → CCC1=[O+][CH-]C1Cl: 69.6
[N-]=[N+]=NCC=O → N#[N+]/N=C\C[O-]: 52.0
CC/C=C/C(C)C#CO → CC/C=C/C(C)=C\[C]O: 59.6
CCC(C)(N)/C=N\CF → CCC(C)(N)[C]NCF: 80.4
C=N/C(=C/N)OC → C=NC([C]N)OC: 63.1
SCc1ccncc1 → SCc1c[c-][nH+]cc1: 88.0